Partners for O=S(=O)(Cl)Cc1ccncc1: lowest calculated barriers found (gas phase, electronic energies; relative to separate molecules; products in contact; ±4 kJ/mol)

barrier and reaction energy in kJ/mol
formaldehyde oxide → O=S(=O)(Cl)CC1=CC=N[C@H]2OOC[C@@H]12   33   -144
phosphaethene → O=S(=O)(Cl)CC1=C[C@H]2CP[C@@H]1C=N2   56   -66
formonitrile oxide → O=S(=O)(Cl)CC1=CC2ON=CN2C=C1   74   -59
hydrogen fluoride → O=S(=O)(Cl)CC1=CC(F)NC=C1   146   +34
isoprene → CC1=CC[C@]2(CS(=O)(=O)Cl)C=CN=C[C@@H]2C1   148   -43
hydrazoic acid → O=S(=O)(Cl)CC1=CC=N[C@H]2N=NN[C@@H]12   151   +29
methanol → COS(=O)(O)(Cl)Cc1ccncc1   165   +123
vinyl alcohol → O=S(=O)(Cc1ccncc1)CC(O)Cl   172   -86
silane → O=S(=O)(Cl)CC1=CCN=CC1[SiH3]   176   +1
water → O=S(O)(O)(Cl)Cc1ccncc1   179   +136
hydrogen sulfide → O=S(O)(S)(Cl)Cc1ccncc1   181   +156
ethanol → CC[O+]=S(=O)(O)Cc1ccncc1.[Cl-]   213   +117